Loss of ammonia, calculated (gas phase, no zero-point energy; closed-shell steps only)

(barrier; kcal/mol)
CC(C)(C#N)/C(O)=N/CN | C=NC(=O)C(C)(C)C#N.N | 19.8 ± 0.7
CC/C(O)=C(\O)C(C)N | C/C=C(\O)C(=O)CC.N | 30.1 ± 0.6
CC/C(O)=C(\O)C(C)N | C/C=C(/O)C(=O)CC.N | 31.7 ± 0.6
CCC(CCO)C(N)=O | CCC1CCOC1=O.N | 48.6 ± 0.6
NC1=NCNSC1S | N.S=CC1=NCNS1 | 57.2 ± 0.6
NSC1=CNCOC1=S | N.S=C1C=NCOC1=S | 62.1 ± 0.7
CN(N)CSCO | C/N=C\SCO.N | 69.1 ± 0.5
CC(C(C)(C)N)C(C)(F)F | CC(C)=C(C)C(C)(F)F.N | 70.6 ± 0.7
COC(O)(CCN)OC(F)(F)F | C=CC(O)(OC)OC(F)(F)F.N | 72.6 ± 0.8
CNCC(C)N | C/C=C/NC.N | 78.0 ± 0.4
C=NC(Cl)C(C)(C)N | C=NC(Cl)C(=C)C.N | 78.1 ± 0.6
COC(O)(CCN)N(C)C | CN(C)C1(O)CCCO1.N | 106.0 ± 2.2